Isomers, calculated energies in kcal/mol (electronic energies, gas phase; best shapes found; from a machine-learned potential, ±0.5 kcal/mol)

CC1CC=C=NC1 < CC1C=C=CNC1 < CC1CC2=CN2C1 < CC1[CH-][N+]2=C(C1)C2
0.0, 4.5, 30.8, 37.4

---

C=NC(C)(S)C(=O)O < CC1=C(O)ONCS1 < C=NO/C(O)=C(/C)S
0.0, 45.1, 53.6